Calculated reactions and barriers (gas phase, no zero-point energy; products apart; closed-shell steps only; ±0.6 kcal/mol)

C=C(C)C[C@@:1]12[O:2][C@@H:3]1[SiH2:4]2>>C=C(C)C[C:1]([CH:3]=[O:2])=[SiH2:4]
broken C1–O2, C3–Si4
activation energy 31.1 kcal/mol, energy change -31.1 kcal/mol

C=C(C)C[C@@]12[C@@H]([O:1]1)[SiH2:2]2>>C=C(C)C[C@@]12[C@@H]([OH+:1]1)[SiH-:2]2
broken Si2–H3; formed O1–H3
activation energy 47.8 kcal/mol, energy change 34.5 kcal/mol

C=C(C)[CH2:1][C@@:2]12[SiH2][C@@H]1[O:3]2>>C=C(C)/[CH:1]=[C:2]1\[SiH2]C1[OH:3]
broken C1–H4, C2–O3; formed O3–H4
activation energy 57.1 kcal/mol, energy change -17.1 kcal/mol

C=C(C)[CH2:1][C@:2]12[SiH2][C@H]1[O:3]2>>C=C(C)/[CH:1]=[C:2]1/[SiH2]C1[OH:3]
broken C1–H4, C2–O3; formed O3–H4
activation energy 58.4 kcal/mol, energy change -16.7 kcal/mol

---

S[C:4]#C[O:3][C:2]1([NH2:1])CCS1>>C1C[C:2](=[NH:1])S1.S[CH:4]=C=[O:3]
broken N1–H5, C2–O3; formed C4–H5
activation energy 10.8 kcal/mol, energy change -20.2 kcal/mol

SC#CO[C:2]1([NH2:1])CC[S:3]1>>SC#CO[C:2](CC[SH:3])=[NH:1]
broken N1–H4, C2–S3; formed S3–H4
activation energy 33.2 kcal/mol, energy change -5.0 kcal/mol

---

OC[C@@]1(O)CS[C:2](=C=[CH2:1])[C@H:3]1[CH3:4]>>OCC(O)(CS[C:2]#C[CH3:1])[CH:3]=[CH2:4]
broken C2–C3, C4–H5; formed C1–H5
activation energy 59.9 kcal/mol, energy change 22.2 kcal/mol

C=[C:1]=[C:2]1SC[C@](O)(C[OH:3])[C@@H]1C>>C=[CH:1][C@:2]12SC[C@](O)(C[O:3]1)[C@@H]2C
broken O3–H4; formed C1–H4, C2–O3
activation energy 62.1 kcal/mol, energy change -14.6 kcal/mol

C=C=C1SC[C@:1]([OH:2])([CH2:3]O)[C@@H]1C>>C=C=C1SC/[C:1](=[CH:3]/O)C1C.[OH2:2]
broken C1–O2, C3–H4; formed O2–H4
activation energy 75.7 kcal/mol, energy change 15.8 kcal/mol

C=C=C1SC[C@@:1](CO)([OH:2])[C@@H:3]1C>>C=C=C(SC[C:1](CO)=[O:2])[CH2:3]C
broken C1–C3, O2–H4; formed C3–H4
activation energy 85.7 kcal/mol, energy change 8.9 kcal/mol

C=C=C1S[CH2:1][C@@:2](CO)([OH:3])[C@@H]1C>>C=C=C(S[CH3:1])C(C)[C:2](CO)=[O:3]
broken C1–C2, O3–H4; formed C1–H4
activation energy 100.0 kcal/mol, energy change 7.9 kcal/mol

C=C=C1SC[C@:1](O)([CH2:2][OH:3])[C@@H]1C>>C=C=C1SC[C@@H:1](O)[C@@H]1C.[CH2:2]=[O:3]
broken C1–C2, O3–H4; formed C1–H4
activation energy 102.5 kcal/mol, energy change 23.1 kcal/mol

---

NOC[S:3][CH2:2]/N=C\[NH2:1]>>C(N=[CH2:2])=[NH:1].NOC[SH:3]
broken N1–H4, C2–S3; formed S3–H4
activation energy 36.5 kcal/mol, energy change 25.8 kcal/mol

N/[CH:1]=[N:2]\CSCO[NH2:3]>>N[CH:1]1[NH:2]CSCO[NH:3]1
broken N3–H4; formed C1–N3, N2–H4
activation energy 43.5 kcal/mol, energy change -4.9 kcal/mol

NO[CH2:4][S:3][CH2:2]/N=[CH:1]\N>>NO[CH:4]=[S:3].N[CH2:1]N=[CH2:2]
broken C2–S3, C4–H5; formed C1–H5
activation energy 50.0 kcal/mol, energy change 20.8 kcal/mol

N/[CH:1]=N\[CH2:2][S:3][CH2:4][O:5]N>>N[CH:1](N=[CH2:2])[O:5]N.[S:3]=[CH2:4]
broken C2–S3, C4–O5; formed C1–O5
activation energy 50.7 kcal/mol, energy change 30.6 kcal/mol

NOC[S:3][CH2:2]/N=[CH:1]\N>>NOC[S:3][CH:1](N)N=[CH2:2]
broken C2–S3; formed C1–S3
activation energy 56.2 kcal/mol, energy change 10.4 kcal/mol

---

C=[C:1]=C(C#C[CH:2](C)C)CN>>C=[CH:1]C(=C=C=[C:2](C)C)CN
broken C2–H3; formed C1–H3
activation energy 64.8 kcal/mol, energy change -8.9 kcal/mol

C=C=C(C[NH2:3])[C:1]#[C:2]C(C)C>>C=C=C1C[NH:3]/[C:1]1=[CH:2]/C(C)C
broken N3–H4; formed C1–N3, C2–H4
activation energy 79.8 kcal/mol, energy change -3.2 kcal/mol

C=[C:1]=C(C#[C:2]C(C)C)C[NH2:3]>>C=[CH:1]C1=C=[C:2](C(C)C)[NH:3]C1
broken N3–H4; formed C1–H4, C2–N3
activation energy 84.5 kcal/mol, energy change -1.4 kcal/mol

---

CCC(=C/[CH3:1])/N=[C:2](\C)Br>>CC/C(C=[CH2:1])=N/[CH:2](C)Br
broken C1–H3; formed C2–H3
activation energy 40.7 kcal/mol, energy change 3.9 kcal/mol

CCC(/N=C(/Br)[CH3:2])=[CH:1]/C>>CCC(=NC(Br)=[CH2:2])[CH2:1]C
broken C2–H3; formed C1–H3
activation energy 66.1 kcal/mol, energy change 4.7 kcal/mol